Lowest calculated barriers found (gas phase, electronic energies; relative to separate molecules; from a machine-learned potential)

From C=C(C)C1=CC1.c1c[nH]cn1
- C=C(C)[C@@]12C[C@@H]1[C@@H]1N=C[C@H]2N1: ΔE -19.2 ± 0.8 kcal/mol, barrier 18.5 ± 0.8 kcal/mol
- C=C(C)[C@@]12C[C@@H]1[C@H]1C=N[C@@H]2N1: ΔE -22.5 ± 0.8 kcal/mol, barrier 20.4 ± 0.8 kcal/mol
- C=C(C)C1(C2C=NC=N2)CC1: ΔE -29.6 ± 0.8 kcal/mol, barrier 39.9 ± 0.8 kcal/mol
- C=C(C)C1(C2CNC=N2)C=C1: ΔE 2.9 ± 0.8 kcal/mol, barrier 42.3 ± 0.8 kcal/mol
- CC(Cc1c[nH]cn1)=C1CC1: ΔE -37.1 ± 0.8 kcal/mol, barrier 46.4 ± 2.1 kcal/mol
- C=C(C)C1(N2C=CNC2)C=C1: ΔE 21.4 ± 0.8 kcal/mol, barrier 53.9 ± 0.8 kcal/mol

---

From BO.NC(=O)C1=CC1
- NC(=O)C1(BO)CC1: ΔE -68.3 ± 0.6 kcal/mol, barrier 3.0 ± 0.6 kcal/mol
- NC(=O)[C@@H]1C[C@H]1BO: ΔE -65.8 ± 0.6 kcal/mol, barrier 8.4 ± 0.6 kcal/mol
- BOC1C/C1=C(\N)O: ΔE -5.1 ± 0.6 kcal/mol, barrier 27.3 ± 0.6 kcal/mol
- BOC(N)(O)C1=CC1: ΔE 6.2 ± 0.6 kcal/mol, barrier 33.2 ± 0.6 kcal/mol
- BOC1(C(N)=O)CC1: ΔE -41.6 ± 0.6 kcal/mol, barrier 43.7 ± 0.6 kcal/mol